Partners for CC(=O)OCS: lowest computed barriers found (gas phase, no zero-point energy; relative to separate molecules; products apart, ions in contact; closed-shell steps only)

| partner | products | barrier (kcal/mol) | reaction energy (kcal/mol) |
|---|---|---|---|
| ozone | CC(=O)OC[S+]=O.[O-]O | 14 ± 1 | -42 ± 2 |
| phosphaethene | C=C(OCS)OPC | 31 ± 1 | -5 ± 1 |
| hydrogen fluoride | CC(O)(F)OCS | 34 ± 1 | 4 ± 1 |
| hydroxylamine | CC(O)(NO)OCS | 34 ± 1 | 0 ± 1 |
| imidazole | CC(=O)OCSC1C=NCN1 | 35 ± 1 | 6 ± 1 |
| dimethylamine | CN(C)C(C)(O)OCS | 36 ± 1 | 3 ± 1 |
| hydrogen peroxide | CC(=O)OC[SH]=O.O | 37 ± 1 | -38 ± 1 |
| hydrogen cyanide | CC1(O)N=CSCO1 | 39 ± 1 | -5 ± 1 |
| 1-methoxybutadiene | C=CCC(OC)SCOC(C)=O | 43 ± 1 | -16 ± 1 |
| N,N-dimethylvinylamine | CC(=O)O[C@H](S)[C@@H](C)N(C)C | 56 ± 1 | -18 ± 1 |